Easiest reactions found, calculated (gas phase, no zero-point energy; reactants and products apart; closed-shell steps only)

reaction, barrier, reaction energy (kJ/mol)
CC12OCN1S2>>CC1=[N+]([S-])CO1,62 ± 2,-24 ± 2
CC12OCN1S2>>C=NSC(C)=O,114 ± 2,-139 ± 2
CC12OCN1S2>>C=O.CC1=NS1,202 ± 2,43 ± 2
C=C/N=C/CCC>>CCCC1CC=N1,168 ± 2,31 ± 2
C=C/N=C/CCC>>C=C.C=CNC=C,250 ± 2,124 ± 2
C=C/N=C/CCC>>C=CN/C=C/CC,289 ± 2,11 ± 2
C=C/N=C/CCC>>C/C=N/[C@@H]1C[C@H]1C,380 ± 2,24 ± 2
C[C@@]1(N)CC[Si@]1(C)O>>CCC(C)(N)[Si](C)=O,251 ± 2,81 ± 2
C[C@@]1(N)CC[Si@]1(C)O>>CC(N)CC[Si](C)=O,253 ± 2,65 ± 2
C=CC(Cl)ON.SC1N=CCS1>>C[C@H]([C@@H]1CSC(S)=N1)[C@@H](Cl)ON,136 ± 4,-152 ± 4
C=CC(Cl)ON.SC1N=CCS1>>C[C@@H]([C@@H]1CSC(S)=N1)[C@H](Cl)ON,142 ± 4,-155 ± 4
C=CC(Cl)ON.SC1N=CCS1>>C[C@@H]([C@H]1CSC(S)=N1)[C@@H](Cl)ON,145 ± 4,-146 ± 4
C=CC(Cl)ON.SC1N=CCS1>>NO/C(Cl)=C\C[C@@H]1CS[C@@H](S)N1,150 ± 4,-65 ± 4
C=CC(Cl)ON.SC1N=CCS1>>C[C@@H](S[C@@H]1N=CCS1)[C@@H](Cl)ON,188 ± 4,-109 ± 4
C=CC(Cl)ON.SC1N=CCS1>>NO[C@@H](Cl)[C@H](CS)[C@@H]1CSC=N1,188 ± 4,-131 ± 4
C=CC(Cl)ON.SC1N=CCS1>>NO[C@@H](Cl)CCS[C@@H]1N=CCS1,204 ± 4,-114 ± 4